Computed reactions, easiest found (gas phase, no zero-point energy; products apart; machine-learned potential, ±0.8 kcal/mol)

**CC(=O)CC(N)(O)c1cccs1**
→ CC(=O)CC(=O)c1cccs1.N: ΔE = 6.6 kcal/mol; Ea = 38.9 kcal/mol
→ C=C(C)O.N=C(O)c1cccs1: ΔE = 21.1 kcal/mol; Ea = 43.0 kcal/mol
→ CC(=O)CC(=N)c1cccs1.O: ΔE = 11.5 kcal/mol; Ea = 56.4 kcal/mol
→ CC(=O)CC(N)=O.c1ccsc1: ΔE = 0.0 kcal/mol; Ea = 60.2 kcal/mol